Computed reactions, easiest found (gas phase, electronic energies; products apart; closed-shell steps only; from a machine-learned potential, ±3 kJ/mol)

From C=C(N)C(C)(C#CC)CO
* CC#CC(C)(CO)C(C)=N, Ea = 262 kJ/mol, energy change -29 kJ/mol
* [CH-]=C([NH3+])C(C)(C#CC)CO, Ea = 308 kJ/mol, energy change 282 kJ/mol
* C#CN.CC=C=C(C)CO, Ea = 324 kJ/mol, energy change 188 kJ/mol
* C=C=N.CC#CC(C)CO, Ea = 477 kJ/mol, energy change 120 kJ/mol